Addition: 6 computed examples (gas phase, electronic energies; relative to separate molecules; closed-shell steps only; ±3 kJ/mol)

(reaction energy, barrier; kJ/mol)
C=C(Cl)C(F)Br.C=C1CCNN1 → C[C@](Cl)(CC1=NNCC1)[C@H](F)Br: -178, 94
FC(=S)C1C=C1.OC/C=C/NBr → O/C=C/[C@H](NBr)[C@@](F)(S)C1C=C1: -67, 147
C=C=CPC.CN(C)/C=N/O → C=C[C@H](PC)[C@H](N=O)N(C)C: -50, 160
C=CONF.CNCSNO → CC(ONF)N(C)CSNO: -123, 172
C=C1CC12CN2.P/C=C/CC=S → P[C@H](CCC=S)CC1=C[C@]12CN2: -56, 179
C/C=C(/N)OC.C=C(F)C=O → C/C=C(/NC(C)(F)C=O)OC: -104, 231